[1,2] hydrogen shift: 6 computed examples (gas phase, no zero-point energy; closed-shell steps only; ±0.6 kcal/mol)

(barrier, reaction energy; kcal/mol)
- OCC1N=CNO1 → OCC1N=C[N-][OH+]1: 55.5, 28.9
- FC1=CCN1 → FC1=[NH+][CH-]C1: 61.1, 33.3
- CN/C(=C\N)C1(O)CC1 → CNC([C]N)C1(O)CC1: 61.4, 33.8
- CC([SiH3])(Br)C1=CSCC1 → C[C@]([SiH3])(Br)[C@H]1[C]SCC1: 66.3, 42.7
- C=NC(C)(C)/B=C/C#N → [CH]NC(C)(C)/B=C/C#N: 82.4, 38.0
- CCN(S)C(C)C → C[CH-][NH+](S)C(C)C: 86.7, 66.8